Reactions found by calculation (gas phase, electronic energies; reactants and products apart; closed-shell steps only)

C[Si](C)(C)[CH2:1][NH2:2].N[NH2:3]>>C[Si](C)(C)[CH2:1][NH:3]N.[NH3:2]
broken C1–N2, N3–H4; formed C1–N3, N2–H4
barrier 349 ± 9 kJ/mol; energy change -28 ± 2 kJ/mol

---

C[NH:2][C:3](=S)C=O.Cl[C@H]1C[C@H]([SH:1])N1>>C[NH2+:2][C@:3]([S-])(C=O)[S:1][C@H]1C[C@H](Cl)N1
broken S1–H4; formed S1–C3, H4–N2
barrier 124 ± 4 kJ/mol; energy change 34 ± 4 kJ/mol

CNC(=S)[CH:2]=[O:3].Cl[C@H]1C[C@H]([SH:1])N1>>CNC(=S)[C@H:2]([S:1][C@H]1C[C@H](Cl)N1)[OH:3]
broken S1–H4; formed S1–C2, H4–O3
barrier 184 ± 4 kJ/mol; energy change -44 ± 4 kJ/mol

CN[C:2](=S)[CH:3]=O.Cl[C@H]1C[C@H]([SH:1])N1>>CN[CH:2]=S.O=[CH:3][S:1][C@H]1C[C@H](Cl)N1
broken S1–H4, C2–C3; formed S1–C3, H4–C2
barrier 275 ± 4 kJ/mol; energy change 3 ± 4 kJ/mol